[R]CC(O)CO (loss of methanol): calculated barriers for 18 substituents R (gas phase, no zero-point energy; products apart; closed-shell steps only; lowest routes found)

R = tert-butyl: CC(C)(C)CC(O)CO → CC(C)(C)CC=O.CO

| R | barrier (kcal/mol) | reaction energy (kcal/mol) |
|---|---|---|
| carboxy | 91 ± 1 | +23 ± 1 |
| acetamido | 88 ± 2 | +21 ± 1 |
| H | 87 ± 1 | +18 ± 1 |
| cyclobutyl | 87 ± 1 | +18 ± 1 |
| aminomethyl | 89 ± 1 | +18 ± 1 |
| hydroxy | 88 ± 1 | +18 ± 1 |
| chloromethyl | 87 ± 1 | +19 ± 1 |
| bromo | 86 ± 2 | +22 ± 1 |
| methyl | 93 ± 1 | +17 ± 1 |
| oxiranyl | 96 ± 1 | +21 ± 1 |
| dimethylphosphino | 85 ± 1 | +17 ± 1 |
| trifluoromethyl | 87 ± 1 | +21 ± 1 |
| amino | 88 ± 1 | +20 ± 1 |
| isopropenyl | 87 ± 1 | +18 ± 1 |
| cyclopropyl | 86 ± 1 | +18 ± 1 |
| fluoro | 95 ± 1 | +22 ± 1 |
| tert-butyl | 85 ± 1 | +17 ± 1 |
| 4-(trifluoromethyl)phenyl | 95 ± 1 | +20 ± 1 |